Calculated start, saddle point and product (gas phase, no zero-point energy; machine-learned potential, ±0.6 kcal/mol)

CC(=S)C(C)C#CN → CC(=S)C(C)C=C=N

Reactant (Å):
C -1.89 0.25 1.23
C -1.38 -0.56 0.08
S -1.92 -2.06 -0.23
C -0.32 0.14 -0.76
C 0.06 -0.58 -2.05
C 0.86 0.39 0.06
C 1.85 0.55 0.74
N 3.00 0.77 1.44
H -1.06 0.53 1.88
H -2.34 1.18 0.86
H -2.63 -0.30 1.80
H -0.75 1.12 -1.02
H 0.49 -1.55 -1.82
H 0.79 0.02 -2.59
H -0.82 -0.73 -2.67
H 3.53 -0.07 1.60
H 2.85 1.27 2.30

Transition state (Å), 75 kcal/mol above it:
C -1.78 0.27 1.30
C -1.23 -0.55 0.17
S -1.58 -2.13 0.00
C -0.32 0.20 -0.79
C 0.22 -0.61 -1.95
C 0.76 0.85 -0.02
C 1.79 0.76 0.70
N 3.00 0.95 1.31
H -1.00 0.41 2.05
H -2.07 1.26 0.95
H -2.63 -0.23 1.76
H -0.95 1.01 -1.19
H 0.83 -1.44 -1.59
H 0.84 0.02 -2.58
H -0.59 -1.02 -2.55
H 2.15 -0.32 0.94
H 2.86 0.92 2.32

Product (Å), at -12 kcal/mol:
C -1.77 0.48 1.11
C -1.20 -0.54 0.16
S -1.87 -2.00 -0.04
C 0.05 -0.08 -0.56
C 0.31 -0.80 -1.88
C 1.22 -0.27 0.38
C 1.87 0.74 0.92
N 2.54 1.70 1.29
H -0.97 0.89 1.74
H -2.19 1.30 0.54
H -2.54 0.04 1.74
H -0.06 0.99 -0.75
H 0.49 -1.86 -1.72
H 1.18 -0.36 -2.36
H -0.55 -0.71 -2.55
H 1.52 -1.27 0.64
H 2.26 2.10 2.17

Changing bonds at start, saddle and product (Å; atoms numbered as listed): N8-H16 1.01, 1.58, 3.21; C6-H16 3.11, 2.05, 1.08


CC1=C(N=C=C=O)[C@H]2C[Si@H]2C1 → CC1=C[SiH2]CC=C1N=C=C=O

Reactant (Å):
C 0.10 -2.21 -1.08
C -0.12 -1.13 -0.08
C 0.47 0.10 -0.13
N 1.38 0.35 -1.15
C 1.91 1.52 -1.20
C 2.81 2.11 -2.01
O 3.49 2.97 -2.41
C 0.06 1.14 0.87
C -1.41 1.63 0.67
Si -1.20 0.28 1.90
C -1.08 -1.38 1.06
H -0.83 -2.44 -1.60
H 0.85 -1.93 -1.81
H 0.42 -3.13 -0.57
H 0.80 1.89 1.11
H -1.85 1.46 -0.30
H -1.59 2.62 1.07
H -1.45 0.43 3.34
H -2.04 -1.76 0.68
H -0.69 -2.17 1.71

Transition state (Å), 48 kcal/mol above it:
C 0.11 -2.14 -1.09
C -0.17 -1.03 -0.12
C 0.33 0.30 -0.33
N 1.48 0.37 -1.15
C 2.20 1.41 -1.13
C 3.32 1.79 -1.79
O 4.19 2.52 -2.07
C -0.19 1.43 0.27
C -1.59 1.46 0.75
Si -1.54 0.10 2.05
C -0.81 -1.29 1.11
H -0.69 -2.21 -1.83
H 1.04 -1.97 -1.62
H 0.16 -3.10 -0.57
H 0.43 2.31 0.34
H -2.30 1.14 -0.01
H -1.89 2.43 1.14
H -1.09 0.34 3.44
H -2.18 -1.19 1.18
H -0.78 -2.30 1.50

Product (Å), at -11 kcal/mol:
C 0.64 -2.18 -0.89
C -0.03 -1.12 -0.07
C 0.30 0.28 -0.39
N 1.42 0.42 -1.25
C 2.13 1.47 -1.16
C 3.22 1.92 -1.83
O 4.08 2.67 -2.07
C -0.42 1.37 -0.04
C -1.70 1.33 0.73
Si -1.69 -0.10 1.93
C -0.87 -1.43 0.95
H 0.43 -2.04 -1.95
H 1.72 -2.13 -0.79
H 0.29 -3.17 -0.59
H -0.07 2.33 -0.40
H -2.54 1.18 0.04
H -1.88 2.30 1.22
H -0.93 0.23 3.16
H -3.06 -0.49 2.33
H -1.03 -2.49 1.14

Changing bonds at start, saddle and product (Å; atoms numbered as listed): C8-Si10 1.84, 2.60, 2.77; C11-H19 1.09, 1.38, 2.76; Si10-H19 2.52, 1.68, 1.48


CCC(F)=C(C)C → CC=C=C(C)C.F (loss of hydrogen fluoride)

Reactant (Å):
C -0.82 -0.57 2.32
C -0.33 -1.20 1.01
C 0.55 -0.28 0.24
F 1.73 -0.10 0.89
C 0.35 0.36 -0.91
C -0.91 0.25 -1.70
C 1.40 1.26 -1.50
H 0.03 -0.25 2.92
H -1.43 0.31 2.11
H -1.41 -1.27 2.89
H 0.24 -2.10 1.23
H -1.18 -1.50 0.40
H -1.34 1.24 -1.87
H -0.71 -0.19 -2.68
H -1.67 -0.36 -1.21
H 2.31 1.27 -0.91
H 1.03 2.28 -1.59
H 1.65 0.93 -2.51

Transition state (Å), 70 kcal/mol above it:
C -1.21 -0.83 2.11
C -0.43 -1.33 0.91
C 0.12 -0.43 0.02
F 1.94 -0.82 0.80
C 0.33 0.47 -0.91
C -0.92 0.92 -1.64
C 1.63 1.07 -1.31
H -0.74 0.06 2.53
H -2.24 -0.57 1.84
H -1.25 -1.59 2.88
H 0.82 -1.41 1.17
H -0.73 -2.28 0.48
H -1.03 2.00 -1.52
H -0.81 0.71 -2.70
H -1.82 0.43 -1.27
H 2.43 0.66 -0.71
H 1.58 2.15 -1.19
H 1.81 0.87 -2.37

Product (Å), at 20 kcal/mol:
C -1.12 -0.88 2.19
C -0.71 -1.24 0.79
C -0.31 -0.37 -0.11
F 2.25 -1.27 1.47
C 0.05 0.51 -1.02
C -0.97 1.18 -1.89
C 1.49 0.89 -1.24
H -1.00 0.18 2.38
H -2.17 -1.14 2.35
H -0.54 -1.43 2.92
H 1.40 -1.16 1.09
H -0.77 -2.28 0.51
H -0.93 2.26 -1.75
H -0.75 0.98 -2.94
H -1.98 0.83 -1.67
H 2.16 0.40 -0.55
H 1.61 1.97 -1.14
H 1.79 0.63 -2.26

Bond lengths, start to saddle to product (Å; atoms in order): C2-H11 1.09, 1.27, 2.14; C3-F4 1.36, 2.02, 3.14; F4-H11 2.52, 1.33, 0.93